Calculated relative energies of isomers, kcal/mol (gas phase, electronic energies; best shapes found; ±0.6 kcal/mol)

isomer,energy
C=C=C(C)C(N)=O,0
C=C=CC(=N)OC,26
CC#CC(=N)OC,26
C=C=C=C(N)OC,44

isomer,energy
COC(N)(O)COC(C)=O,0
C=C(O)OCC(N)(O)OC,26
COC([NH3+])(O)[CH-]OC(C)=O,62

isomer,energy
CCCC1=NOC(C)(C)SC1,0
C=C1CONC(CCC)CS1,21
C=C(C)SCC(CCC)N=O,28

isomer,energy
C=C1C[C@H]2CP1[C@H]2F,0
F[C@@]12C[C@@H]1C[C@H]1CP12,8
C=C1C[C@H]2C[C@@]2(F)P1,14

isomer,energy
NN=C=CC(=C=CCl)C(N)=O,0
N=C(O)/C(C#CCl)=C\C=N/N,6
NN=C=C/C(C#CCl)=C(\N)O,21
NN=C=C/C(C#CCl)=C(\[NH3+])[O-],43

isomer,energy
C/C(Cl)=C(\CCl)C(N)=S,0
CC(Cl)/C(=C/Cl)C(N)=S,1
C/C(Cl)=C1\[C@H](Cl)[C@@]1(N)S,37
C/C(Cl)=C1\[C@H](Cl)[C@@]1([NH3+])[S-],57

isomer,energy
N#CC(O)(CS)C(N)=O,0
N#CC(O)(CS)C(=N)O,17
N#C[C@]1(CS)O[C@@]1(N)O,30

isomer,energy
N#CC(O)(CCl)Cc1ccncc1,0
N#C[C@]1(O)CC2=CCN=C[C@H]2[C@H]1Cl,18
O[C@]1(CCl)CC2=C[C@@H]3N=C[C@H]2C1=N3,73

isomer,energy
CC1C=CC(=O)C1,0
C=CCC(=O)C=C,24
C=CCCC=C=O,29
C=CC1C=CCO1,31
C=C[C@H]1C(=O)[C@H]1C,47
C=C=C(O)CC=C,49

isomer,energy
C[C@H]1[C@H](S)N(O)C[C@H]1C,0
C[C@H]1CN(CS)O[C@H]1C,7
C=CC(C)CN(O)CS,19
C=CC(C)C[NH+](O)C[S-],32